Isomers by computed energy, kcal/mol (gas phase, no zero-point energy; best shapes found; ±0.6 kcal/mol)

isomer,energy
NCCCCC(=O)F,0.0
NOC1(F)CCCC1,38.8
NO[C@@H]1CCC[C@@H]1F,48.5

---

isomer,energy
CCc1ccc(N)o1,0.0
CCC#CCC(N)=O,11.6
CCC#CCC(=N)O,23.2
CCC#C/C=C(\N)O,29.4

---

isomer,energy
CCOC(=C=C=NC)C=O,0.0
C=[N+]=C=C/C(=C\[O-])OCC,13.6
CCOC(=C=O)C#CNC,14.7

---

isomer,energy
C/C(=C\CC=N)CO,0.0
C[C@@H](CO)[C@H]1CC=N1,6.0
C=C(CO)[C@@H]1C[C@@H]1N,12.9
C/C(=C\C1CN1)CO,16.2